Loss of carbon dioxide, calculated (gas phase, electronic energies; products apart; closed-shell steps only)

reaction energy in eV
CCC#CCC(=O)O>>C=C=CCC.O=C=O  -0.20 ± 0.01
CN(C)CC#CCC(=O)O>>C=C=CCN(C)C.O=C=O  -0.23 ± 0.03
O=C1O[C@H]2C[C@H]2S1>>C=CC=S.O=C=O  -0.41 ± 0.02
CC#CCC(=O)O>>CC#CC.O=C=O  -0.35 ± 0.01
O=C(O)CC#CCC1CO1>>CC#CCC1CO1.O=C=O  -0.35 ± 0.02
C#CCCC(=O)O>>C#CCC.O=C=O  -0.22 ± 0.01